Calculated reactions (electronic energies, gas phase; from a machine-learned potential, ±0.8 kcal/mol)

From CC(/C(O)=C/OCN)C(N)N

| product | barrier (kcal/mol) |
|---|---|
| C=N.C[C@H](C(N)N)[C@H](O)C=O | 43.7 |
| C=N.CC(/C(O)=C/O)C(N)N | 46.8 |
| CC(=C/N)/C(O)=C/OCN.N | 72.7 |
| CCC(N)N.NCOC=C=O | 102.0 |